Computed reactions and barriers (gas phase, no zero-point energy; products apart; closed-shell steps only)

[SiH3]c1cccc(/[CH:1]=C/[CH:2]2[CH2:3][CH2:4]2)c1>>[SiH3]c1cccc([CH2:1]/C=[CH:2]\[CH:4]=[CH2:3])c1
broken C2–C3, C4–H5; formed C1–H5
barrier 237 ± 9 kJ/mol, ΔE = -26 ± 4 kJ/mol

---

O=C(O)/C=C/c1cccc([CH2:1][CH2:2][OH:3])c1>>O=C(O)/C=C/c1cccc([CH3:1])c1.[CH2:2]=[O:3]
broken C1–C2, O3–H4; formed C1–H4
barrier 385 ± 2 kJ/mol, ΔE = 76 ± 2 kJ/mol

---

Br/[CH:2]=C\c1cccc[cH:1]1>>Br[C@@H:2]1C=C2C=CC=C[C@@H:1]21
formed C1–C2
barrier 266 ± 3 kJ/mol, ΔE = 172 ± 3 kJ/mol

---

C/C=C/c1cccc(C([NH2:1])=[O:2])c1>>C/C=C/c1cccc(C(=[NH:1])[OH:2])c1
broken N1–H3; formed O2–H3
barrier 188 ± 4 kJ/mol, ΔE = 48 ± 4 kJ/mol

C/C=C/c1ccc[c:1]([C:2](=O)[NH2:3])c1>>C/C=C/c1ccc[cH:1]c1.O=[C:2]=[NH:3]
broken C1–C2, N3–H4; formed C1–H4
barrier 339 ± 4 kJ/mol, ΔE = 75 ± 4 kJ/mol

---

Brc1cccc(/C=C/[CH:1]2[CH2:2][O:3]2)c1>>Brc1cccc(/C=C/[C:1]([CH3:2])=[O:3])c1
broken C1–H4, C2–O3; formed C2–H4
barrier 270 ± 9 kJ/mol, ΔE = -125 ± 4 kJ/mol

---

C([CH2:1]/C=C/c1cccc(-c2cccs2)c1)=[CH2:2]>>C(=C\[CH:1]=C\[CH3:2])/c1cccc(-c2cccs2)c1
broken C1–H3; formed C2–H3
barrier 323 ± 5 kJ/mol, ΔE = -30 ± 5 kJ/mol

---

NC(=O)c1cccc(/C=[CH:1]\[C:2](=O)[OH:3])c1>>NC(=O)c1cccc(C=[CH2:1])c1.O=[C:2]=[O:3]
broken C1–C2, O3–H4; formed C1–H4
barrier 273 ± 4 kJ/mol, ΔE = -20 ± 4 kJ/mol

O=C(O)/C=C\c1ccc[c:1]([C:2](=O)[NH2:3])c1>>O=C(O)/C=C\c1ccc[cH:1]c1.O=[C:2]=[NH:3]
broken C1–C2, N3–H4; formed C1–H4
barrier 348 ± 4 kJ/mol, ΔE = 82 ± 4 kJ/mol

---

COCc1cccc(/C=[CH:1]/[C:2](=O)[NH2:3])c1>>COCc1cccc(C=[CH2:1])c1.O=[C:2]=[NH:3]
broken C1–C2, N3–H4; formed C1–H4
barrier 317 ± 4 kJ/mol, ΔE = 79 ± 4 kJ/mol